Isomers by computed energy, eV (gas phase, electronic energies; best shapes found; from a machine-learned potential, ±0.02 eV)

isomer,energy
O=C(F)[C@H]1N[C@H]1O,0.00
OC1C=C(F)ON1,1.65
NO/C(F)=C\C=O,1.80